Calculated reaction path (gas phase, electronic energies; ±0.6 kcal/mol)

O=C1CCPCO1 → C=PCCC(=O)O

Reactant (Å):
O 0.295 -0.773 2.501
C 0.391 -0.393 1.367
C 0.109 -1.251 0.159
C -0.995 -0.675 -0.737
P -0.684 1.097 -1.215
C 0.869 1.313 -0.239
O 0.772 0.884 1.124
H 1.032 -1.351 -0.417
H -0.162 -2.237 0.527
H -1.958 -0.737 -0.234
H -1.065 -1.272 -1.643
H -1.501 1.701 -0.236
H 1.118 2.369 -0.191
H 1.692 0.799 -0.740

Transition state (Å), 54.0 kcal/mol above it:
O -0.755 0.290 1.833
C 0.275 -0.223 1.274
C -0.007 -1.328 0.308
C -0.603 -0.589 -0.966
P -0.836 1.238 -0.736
C 0.835 1.576 -0.406
O 1.349 0.429 1.157
H 0.897 -1.865 0.034
H -0.748 -2.013 0.706
H 0.086 -0.717 -1.799
H -1.553 -1.035 -1.248
H -1.138 1.059 0.851
H 1.611 1.061 -0.952
H 1.112 2.541 0.000

Product (Å), at 2.6 kcal/mol:
O -0.236 -0.326 2.514
C 0.352 -0.399 1.303
C -0.536 -1.070 0.290
C -0.195 -0.659 -1.140
P -0.901 1.002 -1.572
C 0.350 2.035 -1.213
O 1.468 0.002 1.102
H -0.389 -2.144 0.425
H -1.576 -0.864 0.542
H 0.885 -0.660 -1.281
H -0.628 -1.384 -1.831
H 0.415 0.072 3.107
H 1.313 1.714 -0.837
H 0.205 3.098 -1.352

Changing bonds at start, saddle and product (Å; atoms numbered as listed): P5-H12 1.41, 1.62, 4.95; C6-O7 1.43, 2.01, 3.28; O1-H12 4.10, 1.30, 0.97


C=C1CC=CC(Br)(NN)S1 → C=C([S-])C/C=C\C(Br)=[NH+]\N (ring opening)

Reactant (Å):
C 2.173 0.654 -1.012
C 0.900 0.270 -1.124
C 0.469 -1.064 -1.657
C -0.644 -1.696 -0.875
C -1.371 -1.111 0.077
C -1.185 0.296 0.553
Br -2.958 1.111 0.826
N -0.523 0.260 1.824
N -0.155 1.497 2.404
S -0.415 1.378 -0.718
H 2.975 0.001 -1.333
H 2.433 1.627 -0.621
H 0.139 -0.947 -2.695
H 1.326 -1.740 -1.674
H -0.870 -2.726 -1.121
H -2.136 -1.670 0.600
H 0.301 -0.322 1.745
H 0.082 2.160 1.667
H -0.971 1.853 2.882

Transition state (Å), 38.2 kcal/mol above it:
C 2.077 0.363 -0.333
C 0.924 0.433 -1.059
C 0.403 -0.862 -1.641
C -0.651 -1.613 -0.887
C -1.380 -1.335 0.209
C -1.357 -0.103 0.981
Br -3.012 0.648 1.405
N -0.284 0.450 1.426
N -0.147 1.715 1.975
S -0.051 1.835 -1.258
H 2.650 -0.556 -0.292
H 2.517 1.256 0.090
H -0.018 -0.661 -2.631
H 1.227 -1.566 -1.795
H -0.897 -2.567 -1.341
H -2.152 -2.031 0.505
H 0.620 0.103 1.029
H 0.181 2.271 1.164
H -1.079 2.052 2.198

Product (Å), at 35.9 kcal/mol:
C 2.160 0.129 -0.166
C 1.147 0.308 -1.061
C 0.512 -0.937 -1.635
C -0.630 -1.573 -0.900
C -1.406 -1.264 0.163
C -1.432 -0.081 0.999
Br -3.043 0.305 1.873
N -0.456 0.745 1.125
N -0.419 1.910 1.855
S 0.403 1.811 -1.433
H 2.553 -0.860 0.034
H 2.671 0.979 0.265
H 0.147 -0.713 -2.642
H 1.266 -1.723 -1.748
H -0.909 -2.524 -1.344
H -2.187 -1.966 0.412
H 0.471 0.476 0.696
H 0.091 2.563 1.261
H -1.367 2.245 1.991

Bond lengths, start to saddle to product (Å; atoms in order): C6-S10 1.84, 3.24, 3.59